Computed activation energies (gas phase, no zero-point energy; relative to separate molecules; closed-shell steps only; from a machine-learned potential)

C/C=C/C(C)(CN)SC
  C=S.CC/C=C(\C)CN   barrier 45.0 ± 0.6 kcal/mol
  C/C=C/C(C)SC.C=N   barrier 100.8 ± 0.6 kcal/mol

---

O=c1ooc(=S)s1
  O=C=O.S=C1OS1   barrier 9.7 ± 0.5 kcal/mol  (loss of carbon dioxide)

---

CC1(OF)CN1
  C=NC(C)=O.F   barrier 16.1 ± 2.0 kcal/mol  (loss of hydrogen fluoride)
  C=N.CC(=O)F   barrier 23.3 ± 2.0 kcal/mol
  CC(=O)NCF   barrier 24.0 ± 2.0 kcal/mol

---

CCCC(S)=C=CF
  CCCC(=S)/C=C\F   barrier 40.2 ± 0.6 kcal/mol  ([1,3] hydrogen shift)
  CCCC(=S)/C=C/F   barrier 40.9 ± 0.6 kcal/mol  ([1,3] hydrogen shift)
  C#CC(=S)CCC.F   barrier 45.8 ± 0.6 kcal/mol  (loss of hydrogen fluoride)
  C#C/C(S)=C/CC.F   barrier 62.5 ± 0.6 kcal/mol  (loss of hydrogen fluoride)

---

C=C[B-]1(C)[NH2+]O1.NC1(N=O)CO1
  C[B-]1(CCNC2(N=O)CO2)[NH2+]O1   barrier 70.3 ± 0.9 kcal/mol  (addition)

---

NN.S=C=S
  N[NH2+]C(=S)[S-]   barrier 11.5 ± 0.3 kcal/mol  (addition)